Calculated reactions (electronic energies, gas phase; products apart)

CC(C[PH2:3])/[CH:1]=[CH:2]\N>>C[C@H]1C[PH:3][C@H:2](N)[CH2:1]1
broken P3–H4; formed C1–H4, C2–P3
barrier 50.9 ± 2.1 kcal/mol   energy change -15.5 ± 0.5 kcal/mol

C[CH:1](/C=C\[NH2:2])[CH2:3]P>>C/[CH:1]=C/C=[NH:2].P[CH3:3]
broken C1–C3, N2–H4; formed C3–H4
barrier 64.3 ± 0.5 kcal/mol   energy change 17.3 ± 0.5 kcal/mol

PC[CH:2](/C=C\[NH2:3])[CH3:1]>>PC/[CH:2]=C/C=[NH:3].[CH4:1]
broken C1–C2, N3–H4; formed C1–H4
barrier 69.0 ± 0.5 kcal/mol   energy change 15.1 ± 0.5 kcal/mol

PC[CH:2](/C=C\[NH2:3])[CH3:1]>>PC/[CH:2]=C\C=[NH:3].[CH4:1]
broken C1–C2, N3–H4; formed C1–H4
barrier 90.6 ± 0.5 kcal/mol   energy change 17.5 ± 0.5 kcal/mol